Lowest calculated barriers found (gas phase, no zero-point energy; relative to separate molecules; products apart, ions in contact; closed-shell steps only)

Reactions of NSN1CC1F
  C/C(F)=N/SN   barrier 50.6 ± 2.1 kcal/mol   reaction energy -30.8 ± 0.4 kcal/mol
  NS/N=C/CF   barrier 51.2 ± 2.0 kcal/mol   reaction energy -16.6 ± 0.4 kcal/mol
  NCC(F)N=S   barrier 55.1 ± 0.5 kcal/mol   reaction energy -3.5 ± 2.0 kcal/mol
  FC1=NC1.NS   barrier 63.9 ± 0.4 kcal/mol   reaction energy 28.6 ± 0.4 kcal/mol
Reactions of CCCSCN(C)CC
  C=[N+](C)CC.CCC[S-]   barrier 51.1 ± 0.6 kcal/mol   reaction energy 41.4 ± 0.7 kcal/mol
  CCC=S.CCN(C)C   barrier 53.8 ± 0.6 kcal/mol   reaction energy 21.2 ± 0.6 kcal/mol
  C=C.CCCSCNC   barrier 67.2 ± 0.6 kcal/mol   reaction energy 21.6 ± 0.6 kcal/mol
Reactions of C=C=C=C=NO.CC(O)P1NO1
  C=C(C#CNO)OC(C)P1NO1   barrier 46.4 ± 0.8 kcal/mol   reaction energy -20.6 ± 0.9 kcal/mol
  CC#CC#[N+]O.CC([O-])P1NO1   barrier 55.8 ± 2.2 kcal/mol   reaction energy 46.7 ± 2.2 kcal/mol